Computed reactions and their energies (electronic energies, gas phase; reactants and products apart; closed-shell steps only; from a machine-learned potential, ±0.6 kcal/mol)

Reactions of C/C=C(/N)C(C)(C)F
1. C=C(C)/C(N)=C\C.F; ΔE = 14 kcal/mol  (loss of hydrogen fluoride)
2. CCC(=N)C(C)(C)F; ΔE = -7 kcal/mol  ([1,3] hydrogen shift)
3. CC(C)=C(N)C(C)F; ΔE = -1 kcal/mol  ([1,3] shift of a group)
4. C=CC(N)=C(C)C.F; ΔE = 12 kcal/mol  (loss of hydrogen fluoride)
5. C.C=C/C(N)=C(/C)F; ΔE = 20 kcal/mol  (loss of methane)

---

Reactions of C/C=N/COO.FC1NC=C1Cl
1. C[C@H](/N=C\OO)[C@]1(Cl)CN[C@@H]1F; ΔE = -36 kcal/mol  (addition)
2. C[C@H](NCOO)[C@]1(Cl)C=N[C@H]1F; ΔE = -29 kcal/mol  (addition)
3. C[C@H](/N=C\OO)[C@H]1N[C@H](F)[C@@H]1Cl; ΔE = -38 kcal/mol  (addition)
4. C=CN(COO)[C@]1(Cl)CN[C@@H]1F; ΔE = -27 kcal/mol  (addition)
5. CCN(COO)[C@]1(Cl)C=N[C@@H]1F; ΔE = -23 kcal/mol  (addition)

---

Reactions of C=C(N)CF.NNCON
1. CC(N)(CF)NNCON; ΔE = -17 kcal/mol  (addition)

---

Reactions of CCOC(S)C#CS
1. CCO.S=CC#CS; ΔE = 10 kcal/mol  (loss of ethanol)
2. CCOC=C=C=S.S; ΔE = 3 kcal/mol  (loss of hydrogen sulfide)
3. CCOC(S)C=C=S; ΔE = -16 kcal/mol
4. CC=O.SC=C=CS; ΔE = 1 kcal/mol  (loss of acetaldehyde)
5. CCOC=C=C(S)S; ΔE = -6 kcal/mol  ([1,3] shift of a group)

---

Reactions of CC1(N2CSC2)C=C1Br
1. C/C(=C\[C]Br)N1CSC1; ΔE = 2 kcal/mol  (ring opening)
2. C=[N+](C[S-])C1(C)C=C1Br; ΔE = 16 kcal/mol  (ring opening)
3. C1=NCS1.CC1=C(Br)C1; ΔE = 10 kcal/mol
4. C1=NCS1.CC1=CC1Br; ΔE = 4 kcal/mol

---

Reactions of C#CN(C)CN.N[C@H](O)[C@@H]1CO1
1. C=C(O[C@@H](N)[C@@H]1CO1)N(C)CN; ΔE = -36 kcal/mol  (addition)

---

Reactions of C/C=C(/C)C=N.C[C-]1[S+]2OC12C
1. CC1=CN[C@]2(C)OS[C@]2(C)[C@@H]1C; ΔE = -38 kcal/mol

---

Reactions of CCOC(C)Cl
1. C=COCC.Cl; ΔE = 21 kcal/mol  (loss of hydrogen chloride)
2. C=C.CC(O)Cl; ΔE = 19 kcal/mol  (loss of ethylene)
3. CCOCCCl; ΔE = 8 kcal/mol

---

Reactions of CC[Si@H]1CCN[C@@]1(C)O
1. CC[SiH](CCN)C(C)=O; ΔE = 2 kcal/mol
2. CC[SiH]1CCN=C1C.O; ΔE = 5 kcal/mol  (loss of water)
3. C=N[C@@](C)(O)[Si@H](C)CC; ΔE = 9 kcal/mol
4. C.CC[SiH]1CCN=C1O; ΔE = 3 kcal/mol  (loss of methane)
5. CC/[SiH]=C\CNC(C)O; ΔE = 38 kcal/mol

---

Reactions of O=C=N[C@H]1NBO[C@@H]1O
1. N#CO[BH-]1[NH+]=CC(O)O1; ΔE = 20 kcal/mol
2. O=C=NC(C=O)NBO; ΔE = 5 kcal/mol
3. N#CO[C@H]1NBO[C@@H]1O; ΔE = 23 kcal/mol  ([1,3] shift of a group)
4. N#CO.OC1=CNBO1; ΔE = 40 kcal/mol

---

Reactions of C=C1C(F)=CC1C
1. C=C=C(F)/C=C/C; ΔE = 6 kcal/mol  (ring opening)
2. CC1=C[C@]2(F)C[C@H]12; ΔE = 21 kcal/mol
3. CC1=C(F)[C@H]2C[C@@H]12; ΔE = 16 kcal/mol
4. CC1=CC(F)=C1C; ΔE = 31 kcal/mol  ([1,5] hydrogen shift)

---

Reactions of C=CP(C#CCO)NN
1. CC1C(=C=CO)P1NN; ΔE = 10 kcal/mol
2. C/C=P\C#CCO.N=N; ΔE = 27 kcal/mol
3. C=CP=C=C=CO.NN; ΔE = 30 kcal/mol
4. OCC#CP1CCNN1; ΔE = -14 kcal/mol
5. C#CCO.C=C/P=N/N; ΔE = 40 kcal/mol
6. C#CP(C=C)NN.C=O; ΔE = 23 kcal/mol  (loss of formaldehyde)